Isomers by computed energy, kJ/mol (gas phase, electronic energies; best shapes found; from a machine-learned potential)

C=C(N)N=C(C)C < CC(C)/N=C1/CN1 < CC(C)N1C2CN21
0, 121 ± 2, 247 ± 2

C/C(N)=C(\O)CN=O < C/C(N)=C([O-])/C=[NH+]/O < C/C(N)=C(\[O-])C[NH+]=O
0, 26 ± 9, 43 ± 9